Substituent effects on [R]c1ccccn1 with phosphaethene ([4+2] cycloaddition), calculated (gas phase, no zero-point energy; relative to separate molecules; lowest routes found; ±0.8 kcal/mol)

R = cyclopropyl: C=P.c1ccc(C2CC2)nc1 → C1=C[C@H]2CP[C@@H]1N=C2C1CC1

| R | barrier (kcal/mol) | reaction energy (kcal/mol) |
|---|---|---|
| acetyl | 14.6 | -13.4 |
| acetoxy | 14.6 | -13.9 |
| 4-pyridyl | 14.6 | -13.4 |
| ethynyl | 15.0 | -13.3 |
| mercapto | 15.2 | -14.9 |
| vinyl | 15.4 | -13.9 |
| ethyl | 15.4 | -12.7 |
| trifluoromethyl | 15.5 | -13.0 |
| fluoromethyl | 15.5 | -12.8 |
| cyclopropyl | 16.4 | -12.7 |